Calculated reaction energies (electronic energies, gas phase; relative to separate molecules; ±0.8 kcal/mol)

# C=CCC(Cl)Cl.CCC/N=N\C

| product | reaction energy (kcal/mol) |
|---|---|
| C=NN(CCC)C(C)CC(Cl)Cl | -30.9 |
| CC/C=N/N(C)C(C)CC(Cl)Cl | -34.1 |
| CC/C=N/N(C)CCCC(Cl)Cl | -30.1 |